Easiest calculated reactions found for CC(=O)OCCCl, by partner (gas phase, no zero-point energy; reactants and products apart; machine-learned potential, ±0.7 kcal/mol)

- acetic acid → CC(=O)OC(C)(O)OCCCl (barrier 14.0 kcal/mol, reaction energy 2.9 kcal/mol)
- hydrogen chloride → CC(O)(Cl)OCCCl (barrier 21.5 kcal/mol, reaction energy 5.8 kcal/mol)
- vinyl alcohol → CC(O)(CC=O)OCCCl (barrier 25.9 kcal/mol, reaction energy -5.3 kcal/mol)
- hydroxylamine → CC(=O)NO.OCCCl (barrier 35.3 kcal/mol, reaction energy 0.2 kcal/mol)
- 1,3-butadiene → CC1(OCCCl)CC=CCO1 (barrier 40.6 kcal/mol, reaction energy -7.2 kcal/mol)
- pyrrole → C[C@@]1(OCCCl)O[C@@H]2C=C[C@H]1N2 (barrier 44.5 kcal/mol, reaction energy 31.1 kcal/mol)